Isomers, calculated energies in kJ/mol (gas phase, no zero-point energy; best shapes found; from a machine-learned potential, ±2 kJ/mol)

| isomer | energy |
|---|---|
| CC(=N)C(=O)C(=O)Cl | 0 |
| CC1=C(C(=O)Cl)ON1 | 217 |
| C=C1NO/C1=C(/O)Cl | 311 |